Easiest computed reactions found for C=CCC#N, by partner (electronic energies, gas phase; relative to separate molecules; closed-shell steps only; machine-learned potential, ±0.03 eV)

| partner | products | barrier (eV) | reaction energy (eV) |
|---|---|---|---|
| dimethylborane | CB(C)CCCC#N | 0.12 | -1.51 |
| nitrone | CN1CCC(CC#N)O1 | 0.39 | -1.49 |
| formonitrile oxide | N#CCC1CC=NO1 | 0.48 | -2.05 |
| phosphoric acid | C=CCC(=N)OP(=O)(O)O | 0.67 | -0.37 |
| methyl azide | CN1CC(CC#N)N=N1 | 0.82 | -1.26 |
| phosphaethene | N#C/C=C/CCP | 0.94 | -1.16 |
| isoprene | CC1=CCC(CC#N)CC1 | 1.00 | -1.99 |
| 2-methoxybutadiene | COC1=CCCC(CC#N)C1 | 1.12 | -1.99 |
| phenol | C=CCC(=N)C1C=CC=CC1=O | 1.41 | 0.55 |
| pyrrole | N#C/C=C\CC1C=CNC1 | 1.86 | -0.05 |
| phosphine | CC(P)CC#N | 2.02 | -1.13 |
| dimethylamine | CC(CC#N)N(C)C | 2.05 | -0.96 |
| methyl hydroperoxide | C=CCC(=N)OOC | 2.14 | -0.48 |
| ethanol | CCOC(C)CC#N | 2.21 | -0.88 |
| trimethylamine | C=CCC(=N)CN(C)C | 3.17 | -0.32 |
| trimethylphosphine | CC(CC#N)CP(C)C | 3.87 | -1.09 |